[1,3] hydrogen shift, calculated reaction energy and barrier (gas phase, no zero-point energy; closed-shell steps only)

(reaction energy, barrier; kcal/mol)
C=C(N)C(C)(CN)CCS | CC(=N)C(C)(CN)CCS | -4.0 ± 0.7 | 62.1 ± 0.7
O=C1O[C@@H](F)C[C@@H]1F | OC1=C(F)CC(F)O1 | +27.2 ± 0.6 | 90.1 ± 0.6
CSC(C)CC(C)=O | C=C(O)CC(C)SC | +11.2 ± 0.6 | 69.0 ± 0.6
C[SiH](N)/C(=C\O)CS | C[Si@@H](N)[C@H](C=O)CS | -4.9 ± 0.6 | 56.4 ± 0.6
CC(O)c1ccnn1O | C[C@@H](O)[C@H]1C=CN=[N+]1[O-] | +11.0 ± 0.6 | 75.8 ± 0.7
C=CNC(NP)NOC | C=C[N-]C(NOC)[NH2+]P | +44.1 ± 0.6 | 52.1 ± 0.6
N=C=C1CCC(=N)C1 | N=C=C1C=C(N)CC1 | -1.9 ± 0.6 | 70.1 ± 0.6
C/N=N/C#CN=C=C=O | C=NNC#CN=C=C=O | -7.1 ± 0.6 | 65.2 ± 0.6
C[C@@H]1CN=N[C@@H]1CC=S | C[C@@H]1CN=N[C@@H]1/C=C\S | +1.4 ± 0.6 | 62.2 ± 0.6
CSC1COC1=C=N | CS[C@@H]1CO[C@H]1C#N | -29.1 ± 0.6 | 70.1 ± 0.6
CSC1COC1=C=N | CSC1=C(C=N)OC1 | -13.0 ± 0.6 | 83.6 ± 0.6
COC/[O+]=C\COC(C)=O | C=C(O)OC/C=[O+]\COC | +26.7 ± 0.4 | 79.4 ± 0.5
C/C(N)=N\[SiH](O)NN | CC(=N)N[SiH](O)NN | -5.0 ± 0.6 | 42.8 ± 0.6
C=C(C)C/C(O)=[O+]\C | C=C(C)CC(=O)[OH+]C | +20.2 ± 0.3 | 47.0 ± 0.3
NSC(=O)C(S)C(O)O | NS/C(O)=C(/S)C(O)O | +15.7 ± 0.6 | 68.3 ± 0.6
CCC(=N)N(S)CC | C/C=C(/N)N(S)CC | +12.4 ± 0.6 | 82.6 ± 0.6
O=CC/N=C1\CS1 | O/C=C/N=C1\CS1 | +4.0 ± 0.5 | 65.7 ± 0.5
C[C@@H]([C@H](F)C#N)[C@@H](N)O | C[C-]([C@H](F)C#N)[C@@H]([NH3+])O | +61.4 ± 0.6 | 66.6 ± 0.6